Isomers, calculated energies in kJ/mol (gas phase, electronic energies; best shapes found; from a machine-learned potential, ±3 kJ/mol)

isomer,energy
C1=C2COCC[SiH]2NCCC1,0
OCC[Si@@H]1NC[C@@H]2CC=C1C2,74
C#C[C@@H]1CCCN[Si@H]1CCO,81
C#C[C@H](CC=C)[Si@@H](N)CCO,134

---

isomer,energy
CBC/C=N/C(C)C,0
B/C(C)=C\NC(C)C,26
BC(C)/C=N/C(C)C,56

---

isomer,energy
C=C=C[C@@H](C)[Si@@H](N)OC,0
C/C(C=O)=C/C(C)[SiH2]N,21
COC=C=CC(C)[SiH2]N,173

---

isomer,energy
CSC(=O)/C(=C/O)CN,0
CS/C(O)=C(\C=O)CN,34
CSC(=O)/C(=C/[O-])C[NH3+],78